Calculated barriers (gas phase, no zero-point energy; relative to separate molecules; closed-shell steps only; from a machine-learned potential)

From C#CC1=C[C@H](C)[C@@H]1C
1. C#CC(/C=C/C)=C/C; barrier 36.4 ± 0.3 kcal/mol  (ring opening)
2. C#CC(/C=C\C)=C\C; barrier 36.9 ± 0.4 kcal/mol  (ring opening)
3. C=C=C=CC(C)C=C; barrier 54.7 ± 0.4 kcal/mol
4. C#C[C@@]12C[C@H](C)[C@@H]1C2; barrier 79.2 ± 2.0 kcal/mol

* * *

From CC1(O)CCNCN1
1. CC(=O)CCNCN; barrier 40.8 ± 0.6 kcal/mol
2. C=C1CCNCN1.O; barrier 48.0 ± 0.6 kcal/mol  (loss of water)
3. CC1=NCNCC1.O; barrier 49.6 ± 0.6 kcal/mol  (loss of water)
4. C=NCCC(C)(N)O; barrier 62.7 ± 0.6 kcal/mol
5. C=NC(C)(O)CCN; barrier 65.3 ± 0.6 kcal/mol
6. C/C(O)=C/CNCN; barrier 80.2 ± 0.6 kcal/mol
7. C.O=C1CCNCN1; barrier 89.0 ± 0.6 kcal/mol  (loss of methane)

* * *

From CC([SiH3])=C=C(O)BCO
1. CC#C/C(O)=[BH-]\C[OH+][SiH3]; barrier 45.1 ± 0.6 kcal/mol  ([1,6] shift of a group)
2. CC1=C([SiH3])C(O)BCO1; barrier 72.0 ± 0.6 kcal/mol
3. C/C([SiH3])=C(\BCO)C=O; barrier 82.3 ± 0.8 kcal/mol

* * *

From C#CC[Si](C)(OCO)ON=C
1. C[Si]1(OCO)C=C=CCNO1; barrier 46.5 ± 0.8 kcal/mol
2. C#CC[Si](C)(O)ON=C.C=O; barrier 49.2 ± 0.8 kcal/mol  (loss of formaldehyde)
3. CN1C=C=C[Si](C)(OCO)O1; barrier 54.8 ± 0.9 kcal/mol
4. C#CC[Si](C)(O)OCO.C#N; barrier 59.1 ± 0.8 kcal/mol  (loss of hydrogen cyanide)

* * *

From CBC(F)(CCC)NC
1. C[BH2-]C(CC)/C(F)=[NH+]/C; barrier 31.2 ± 0.6 kcal/mol
2. CC/C=C(\F)[BH-](C)[NH2+]C; barrier 62.9 ± 0.6 kcal/mol
3. CBCNC(F)CCC; barrier 72.3 ± 0.6 kcal/mol

* * *

From CC(=O)CNC(N)C(C)=O
1. CC(=O)/C=N/CC(C)=O.N; barrier 51.1 ± 0.7 kcal/mol  (loss of ammonia)
2. CC(=O)C=N.CC(=O)CN; barrier 54.8 ± 0.7 kcal/mol
3. CC(=O)[C@H]1NC[C@@](C)(O)N1; barrier 61.1 ± 0.7 kcal/mol
4. CC(=O)[C@H](N)N1C[C@]1(C)O; barrier 63.1 ± 0.7 kcal/mol
5. CC(=O)C(N)N/C=C(\C)O; barrier 68.3 ± 0.7 kcal/mol  ([1,3] hydrogen shift)

* * *

From Brc1ncon1.C#CC(O)NN
1. Br.C#CC(O)N(N)c1ncon1; barrier 28.1 ± 0.8 kcal/mol
2. NN[C@H](O)C1=CN2O[C@@H]1N=C2Br; barrier 31.2 ± 0.8 kcal/mol  ([4+2] cycloaddition)
3. NNC(O)=C=CC1NC(Br)=NO1; barrier 39.8 ± 0.8 kcal/mol  (addition)
4. C#C[C@H](O)N(N)[C@@H]1N=C(Br)NO1; barrier 43.1 ± 0.8 kcal/mol  (addition)

* * *

From N=NC1(O)CN1
1. N#N.NC[C]O; barrier 33.2 ± 0.4 kcal/mol  (loss of nitrogen)
2. N=NC(=O)CN; barrier 42.9 ± 0.4 kcal/mol
3. N#N.O.[C]1CN1; barrier 49.5 ± 0.5 kcal/mol

* * *

From C/N=C\C(N)N.C=C1CC2=C(C1)OO2
1. C=N[C@H](C(N)N)[C@@]12CC(=C)C[C@@H]1OO2; barrier 15.4 ± 1.0 kcal/mol  (addition)
2. C=C1C=C2OO[C@]2([C@H](NC)C(N)N)C1; barrier 26.8 ± 1.0 kcal/mol  (addition)

* * *

From CS[C@]12CCO[C@H]1C2
1. C=C1OCCC1SC; barrier 63.4 ± 0.6 kcal/mol

* * *

From CC1CC(=O)CCN1C
1. CC1CC([O-])=CC[NH+]1C; barrier 58.5 ± 0.6 kcal/mol  (hydrogen shift)
2. CC1C=C(O)CCN1C; barrier 70.1 ± 0.6 kcal/mol  ([1,3] hydrogen shift)
3. CC1CC(O)=CCN1C; barrier 71.4 ± 0.6 kcal/mol  ([1,3] hydrogen shift)
4. C=CN(C)C(C)CC=O; barrier 72.4 ± 0.7 kcal/mol
5. CCN(C)C(C)C=C=O; barrier 90.3 ± 0.7 kcal/mol
6. CCC1C(=O)CCN1C; barrier 121.9 ± 0.7 kcal/mol

* * *

From C1N[C@H]1[C@@H]1CON1
1. C=O.N=CC1CN1; barrier 38.3 ± 2.1 kcal/mol  (retro-[2+2] cycloaddition)
2. C1[OH+]N[C-]1C1CN1; barrier 88.0 ± 0.5 kcal/mol  (hydrogen shift)